N=Cc1ccccc1 with 6 partners: lowest computed barriers found (gas phase, no zero-point energy; relative to separate molecules; ±4 kJ/mol)

| partner | products | barrier (kJ/mol) | reaction energy (kJ/mol) |
|---|---|---|---|
| formonitrile oxide | C1=NOC(c2ccccc2)N1 | 53 | -161 |
| methylenetrimethylphosphorane | CP(C)(C)(C)/N=C\c1ccccc1 | 69 | -13 |
| cyclopentadiene | N=CC1=C[C@@H]2C=C[C@H]1[C@@H]1C=CC[C@H]21 | 132 | 3 |
| isoprene | CC1=CC[C@@H]2C=CC=C(C=N)[C@@H]2C1 | 153 | -44 |
| N,N-dimethylvinylamine | CN(C)[C@@H]1C[C@@H]2C=C[C@H]1C(C=N)=C2 | 160 | 27 |
| 2-methoxybutadiene | COC1=CC[C@@H]2C=CC(C=N)=C[C@@H]2C1 | 171 | -36 |